Calculated start, saddle point and product (electronic energies, gas phase; machine-learned potential, ±2 kJ/mol)

C[C@@H]1B[C@]1(C)CN → C[C@@H]1[BH2-][C@@]1(C)C=[NH2+] ([1,3] hydrogen shift)

19
reactant, positions in Å
C 0.57 -1.39 1.82
C -0.55 -0.67 1.10
B -1.14 -1.11 -0.24
C -0.35 0.20 -0.18
C -0.99 1.57 -0.15
C 1.02 0.17 -0.85
N 1.04 0.55 -2.26
H 0.17 -2.10 2.54
H 1.21 -1.95 1.14
H 1.21 -0.68 2.37
H -1.25 -0.19 1.78
H -1.64 -1.96 -0.89
H -1.17 1.95 -1.15
H -0.35 2.28 0.38
H -1.95 1.54 0.37
H 1.46 -0.83 -0.78
H 1.70 0.84 -0.31
H 0.76 1.52 -2.36
H 0.37 0.00 -2.77

19
transition state, 29 kJ/mol above the reactant
C 0.77 -0.93 2.01
C -0.41 -0.66 1.10
B -0.64 -1.20 -0.35
C -0.38 0.31 -0.05
C -1.12 1.60 -0.18
C 0.75 -0.11 -0.91
N 0.76 0.26 -2.29
H 0.61 -1.84 2.59
H 1.70 -1.08 1.45
H 0.94 -0.11 2.71
H -1.35 -0.56 1.65
H -1.29 -1.84 -1.10
H -1.23 1.91 -1.22
H -0.62 2.41 0.35
H -2.12 1.49 0.23
H 0.67 -1.35 -0.83
H 1.76 -0.09 -0.50
H 1.45 0.96 -2.49
H -0.15 0.58 -2.59

19
product, -99 kJ/mol relative to the reactant
C 0.86 -0.89 1.93
C -0.35 -0.71 1.04
B -0.51 -1.58 -0.25
C -0.25 0.30 -0.09
C -1.44 1.16 -0.42
C 0.87 0.37 -0.86
N 1.02 1.17 -1.96
H 0.67 -1.69 2.65
H 1.74 -1.18 1.36
H 1.10 0.02 2.49
H -1.25 -0.49 1.60
H -1.56 -1.67 -0.81
H -1.61 1.24 -1.49
H -1.33 2.16 -0.00
H -2.34 0.72 0.01
H 0.42 -2.21 -0.62
H 1.73 -0.24 -0.62
H 1.95 1.31 -2.31
H 0.39 1.94 -2.08

Bond lengths, start to saddle to product (Å; atoms in order): C6–H16 1.09, 1.25, 2.63; B3–H16 2.67, 1.41, 1.19


CC1CN=C(C=C=S)C1 → CC1CC2=CC(=S)N2C1 (ring closure (ring of 4))

18
reactant, positions in Å
C -2.05 -1.40 -0.52
C -0.60 -0.96 -0.47
C -0.26 0.19 -1.43
N 0.79 1.00 -0.79
C 0.84 0.67 0.45
C 1.74 1.31 1.40
C 2.56 2.28 1.04
S 3.51 3.42 0.58
C -0.14 -0.40 0.88
H -2.32 -1.74 -1.51
H -2.70 -0.56 -0.26
H -2.25 -2.21 0.18
H 0.05 -1.81 -0.72
H -1.13 0.83 -1.60
H 0.08 -0.15 -2.40
H 1.75 0.98 2.43
H -0.96 0.07 1.43
H 0.32 -1.14 1.54

18
transition state, 114 kJ/mol above the reactant
C -2.08 -1.08 -0.62
C -0.58 -0.91 -0.47
C -0.01 0.33 -1.20
N 1.24 0.57 -0.47
C 1.05 0.21 0.80
C 1.83 1.13 1.52
C 2.02 1.98 0.44
S 2.37 3.39 -0.18
C -0.10 -0.72 0.98
H -2.36 -1.17 -1.67
H -2.60 -0.21 -0.20
H -2.43 -1.97 -0.10
H -0.07 -1.79 -0.88
H -0.69 1.18 -1.09
H 0.17 0.15 -2.25
H 2.18 1.20 2.53
H -0.87 -0.24 1.60
H 0.18 -1.65 1.48

18
product, 78 kJ/mol relative to the reactant
C -2.05 -0.95 -0.61
C -0.54 -0.87 -0.48
C 0.07 0.40 -1.09
N 1.36 0.47 -0.39
C 1.03 0.13 0.96
C 1.67 1.18 1.55
C 1.88 1.71 0.19
S 2.25 3.11 -0.52
C -0.05 -0.88 1.00
H -2.35 -0.91 -1.66
H -2.52 -0.11 -0.10
H -2.44 -1.87 -0.18
H -0.09 -1.73 -0.98
H -0.55 1.28 -0.85
H 0.19 0.34 -2.17
H 1.90 1.52 2.54
H -0.84 -0.58 1.70
H 0.30 -1.86 1.31

Changing bonds at start, saddle and product (Å; atoms numbered as listed): N4–C7 2.85, 1.85, 1.47